Isomers by computed energy, kcal/mol (gas phase, no zero-point energy; best shapes found)

C[Se](=O)CCCCl < C[Se+](O)[CH-]CCCl < [CH2-][Se+](O)CCCCl
0, 18 ± 1, 20 ± 1

---

N=NC1=NC(=O)CC1 < N=NC1=CCC(O)=N1 < N=NC1C=CC(O)=N1 < N=NC1=NC(O)=CC1 < N=NC1=[NH+]C([O-])=CC1 < OC1=NC2=NNC1C2
0, 6 ± 1, 9 ± 1, 11 ± 1, 27 ± 2, 71 ± 2

---

CC(C)=C(C)C(=N)CN < CC1=C(CN)NC1(C)C < CC1=C([CH-]N)[NH2+]C1(C)C
0, 13 ± 1, 61 ± 1

---

C=C/N=C(\CNO)C(=O)OC < C/C=N/C1=CNOC1(O)OC < C=C/N=C1\CNOC1(O)OC < CO[C@@]1(O)ONC[C@]12CC=N2 < C=C/N=C(\C[NH2+][O-])C(=O)OC
0, 1 ± 1, 4 ± 1, 10 ± 1, 18 ± 1

---

C=C1CC(F)(NC)NS1 < C=C(C)S/N=C(\F)NC < C=C(C)SN/C(F)=N/C < C/N=C(/F)N1SC1(C)C
0, 4 ± 1, 8 ± 1, 17 ± 1

---

C=C(N)/C(Cl)=C\C=S < C=C1NSC=CC1Cl < N=C1C[C@@H](C=S)[C@@H]1Cl < N=C1C[C@@H](C=S)[C@H]1Cl
0, 2 ± 1, 6 ± 1, 7 ± 1